Calculated relative energies of isomers, kcal/mol (gas phase, no zero-point energy; best shapes found; from a machine-learned potential, ±0.6 kcal/mol)

isomer,energy
C=C(C#N)C(=O)C(C)N,0
C=C=C1OC(=N)NC1C,18
CC(N)C#CCN=C=O,20
CC(N)C1=C(N=C=O)C1,34
C=C=C(OC#N)C(C)N,45